Calculated reactions, lowest barriers found (gas phase, electronic energies; products apart; machine-learned potential)

O=CC[C@H](F)[C@@H]1S[C@H]1Br
  O=CC[C@H](F)[C@@H](Br)C=S   barrier 43.7 ± 0.6 kcal/mol, energy change 2.1 ± 0.6 kcal/mol
  F.O=C/C=C/[C@@H]1S[C@H]1Br   barrier 56.5 ± 0.6 kcal/mol, energy change 9.2 ± 0.6 kcal/mol  (loss of hydrogen fluoride)
  O=CCC(F)C1[CH-][S+]1Br   barrier 57.0 ± 2.1 kcal/mol, energy change 37.0 ± 0.6 kcal/mol  ([1,2] shift of a group)
  O=CCC(F)/C=C(\S)Br   barrier 60.4 ± 2.1 kcal/mol, energy change 3.6 ± 0.6 kcal/mol
  F.O=C/C=C\[C@@H]1S[C@H]1Br   barrier 61.3 ± 0.6 kcal/mol, energy change 11.6 ± 0.6 kcal/mol  (loss of hydrogen fluoride)
  O=CC/C(F)=C/C(S)Br   barrier 69.3 ± 2.1 kcal/mol, energy change 2.3 ± 0.6 kcal/mol
  F.O=CC/C=C1\SC1Br   barrier 70.8 ± 0.6 kcal/mol, energy change 20.1 ± 0.6 kcal/mol  (loss of hydrogen fluoride)
C=C(N)C(C)(C)C(F)=C(C)C
  C=C(C)[C@]1(F)C(C)(C)[C@@]1(C)N   barrier 45.9 ± 0.8 kcal/mol, energy change 12.1 ± 0.8 kcal/mol
  C=C=N.CC(C)=C(F)C(C)C   barrier 112.6 ± 0.8 kcal/mol, energy change 26.8 ± 0.8 kcal/mol
CC1C(=O)N(O)CCN1P
  CC1C(O)=[N+]([O-])CCN1P   barrier 13.8 ± 0.7 kcal/mol, energy change 10.8 ± 0.7 kcal/mol  ([1,4] hydrogen shift)
  C/C=C(/O)N(O)CCN=P   barrier 63.5 ± 0.7 kcal/mol, energy change 42.9 ± 0.7 kcal/mol
  C[C@H]1N2CCN(O)[C@]1(O)P2   barrier 66.4 ± 0.8 kcal/mol, energy change 29.0 ± 0.7 kcal/mol
  CC1C(=O)N=CCN1P.O   barrier 75.6 ± 0.7 kcal/mol, energy change -11.4 ± 0.7 kcal/mol  (loss of water)
  CC(C=O)N(P)C/C=N/O   barrier 81.9 ± 0.7 kcal/mol, energy change 25.6 ± 0.7 kcal/mol